Easiest reactions found, calculated (electronic energies, gas phase; relative to separate molecules; products apart, ions in contact; closed-shell steps only)

COCSC(=O)O
  COCS.O=C=O   activation energy 171 ± 2 kJ/mol, ΔE -28 ± 2 kJ/mol
  COCOC(O)=S   activation energy 199 ± 2 kJ/mol, ΔE 38 ± 2 kJ/mol
  C=S.COC(=O)O   activation energy 232 ± 2 kJ/mol, ΔE 51 ± 2 kJ/mol
  C=O.CSC(=O)O   activation energy 334 ± 2 kJ/mol, ΔE 27 ± 2 kJ/mol
  C=O.COC(O)=S   activation energy 360 ± 2 kJ/mol, ΔE 95 ± 2 kJ/mol
  O.O=C1COCS1   activation energy 361 ± 2 kJ/mol, ΔE 31 ± 2 kJ/mol
  COC1(O)OCS1   activation energy 385 ± 2 kJ/mol, ΔE 92 ± 2 kJ/mol
C[C@@H]1CCO[C@H](Br)N1
  CC1CCOC=[NH+]1.[Br-]   activation energy 24 ± 2 kJ/mol, ΔE -9 ± 3 kJ/mol
  CC(CCO)/N=C/Br   activation energy 296 ± 2 kJ/mol, ΔE 53 ± 2 kJ/mol
C=N[C@@](C)(Cl)[C@@](C)(Br)C=N
  C=NC(=C)C(C)(Br)C=N.Cl   activation energy 160 ± 3 kJ/mol, ΔE 78 ± 3 kJ/mol
  Br.C=NC(C)(Cl)C(=C)C=N   activation energy 218 ± 3 kJ/mol, ΔE 85 ± 3 kJ/mol
  C/N=C(/C)Cl.C=C(Br)C=N   activation energy 246 ± 9 kJ/mol, ΔE 72 ± 3 kJ/mol
  Br.C=NC(C)(Cl)C(C)=C=N   activation energy 279 ± 9 kJ/mol, ΔE 103 ± 3 kJ/mol
  CN1N=C[C@](C)(Br)[C@]1(C)Cl   activation energy 329 ± 3 kJ/mol, ΔE 3 ± 3 kJ/mol
COC1CCCCC(=O)C1
  C=CCC(CC(=C)O)OC   activation energy 294 ± 2 kJ/mol, ΔE 121 ± 2 kJ/mol
  CO.O=C1CC=CCCC1   activation energy 312 ± 2 kJ/mol, ΔE 78 ± 2 kJ/mol
  C=CCCC(CC=O)OC   activation energy 347 ± 2 kJ/mol, ΔE 107 ± 2 kJ/mol
  COC(C)CCCC=C=O   activation energy 382 ± 2 kJ/mol, ΔE 99 ± 2 kJ/mol
  C.O=C1CCCCC(=O)C1   activation energy 389 ± 9 kJ/mol, ΔE -18 ± 2 kJ/mol
  CCCCC(C=C=O)OC   activation energy 404 ± 2 kJ/mol, ΔE 98 ± 2 kJ/mol
C=N[C@@H](/N=C/C)[C@@H](C)[SiH2]N
  C#N.CC/N=C/C(C)[SiH2]N   activation energy 180 ± 3 kJ/mol, ΔE 23 ± 3 kJ/mol
  C=C[SiH2]N.C=N/C=N\CC   activation energy 245 ± 3 kJ/mol, ΔE 116 ± 3 kJ/mol
  C/C=N/[C@@H]1NCN[SiH2][C@@H]1C   activation energy 247 ± 3 kJ/mol, ΔE -23 ± 3 kJ/mol
  C=CN[C@H](N=C)[C@@H](C)[SiH2]N   activation energy 291 ± 3 kJ/mol, ΔE 19 ± 3 kJ/mol
  C=N/C(=N\[C]C)C(C)[SiH2]N.[H][H]   activation energy 306 ± 3 kJ/mol, ΔE 250 ± 3 kJ/mol
N#C[C@@H]1O[C@@H]2NN12
  N#C/C=N\NC=O   activation energy 101 ± 2 kJ/mol, ΔE -209 ± 2 kJ/mol
  N=C=COC1N=N1   activation energy 198 ± 2 kJ/mol, ΔE 57 ± 2 kJ/mol
  C1=NN1.N#CC=O   activation energy 209 ± 2 kJ/mol, ΔE 81 ± 2 kJ/mol
COC(C)NCON
  C=NC(C)OC.NO   activation energy 228 ± 2 kJ/mol, ΔE 65 ± 2 kJ/mol
  [CH]NC(C)OC.[NH3+][O-]   activation energy 288 ± 2 kJ/mol, ΔE 310 ± 2 kJ/mol
O=C=C=CN1NO1
  O=C=C=C/N=[NH+]\[O-]   activation energy 73 ± 9 kJ/mol, ΔE -196 ± 2 kJ/mol
  N=[N+]([O-])C=C=C=O   activation energy 97 ± 9 kJ/mol, ΔE -202 ± 2 kJ/mol
CCCSCB(C)CO
  CCCSB(C)CCO   activation energy 204 ± 3 kJ/mol, ΔE -97 ± 3 kJ/mol
  CCCSCB(O)CC   activation energy 204 ± 3 kJ/mol, ΔE -189 ± 3 kJ/mol
  C=S.CCCB(C)CO   activation energy 319 ± 9 kJ/mol, ΔE 122 ± 3 kJ/mol
C=C(N)N(C)C1=CB1
  BC#CN(C)C(=C)N   activation energy 243 ± 2 kJ/mol, ΔE 57 ± 2 kJ/mol
  CC(=N)N(C)C1=CB1   activation energy 243 ± 2 kJ/mol, ΔE -43 ± 2 kJ/mol
  C=C([NH-])[NH+](C)C1=CB1   activation energy 257 ± 3 kJ/mol, ΔE 230 ± 2 kJ/mol
  C=C=N.C=[BH-]C#[N+]C   activation energy 329 ± 3 kJ/mol, ΔE 153 ± 2 kJ/mol
CC/C(F)=C(\O)COC
  C=C(O)C(F)CC.C=O   activation energy 219 ± 3 kJ/mol, ΔE 34 ± 3 kJ/mol
  C.C=C(F)C(=O)COC   activation energy 307 ± 3 kJ/mol, ΔE 53 ± 3 kJ/mol
C=C1PC1C=S.Fn1sccc1=S
  FN1SC=C[C@@]1(S)CC1=P[C@@H]1C=S   activation energy 80 ± 4 kJ/mol, ΔE -79 ± 4 kJ/mol
  FN1S[C@@H]2C=C1SC[C@@]21P[C@@H]1C=S   activation energy 133 ± 4 kJ/mol, ΔE 11 ± 4 kJ/mol
  C=C1P/C1=C\SC1CC(=S)N(F)S1   activation energy 138 ± 4 kJ/mol, ΔE -34 ± 4 kJ/mol
  FN1S[C@@H]2C=C1S[C@]1(C2)P[C@H]1C=S   activation energy 139 ± 4 kJ/mol, ΔE 15 ± 4 kJ/mol
  FN1SCC(CC2=[PH]=C2C=S)C1=S   activation energy 172 ± 4 kJ/mol, ΔE -52 ± 4 kJ/mol
  FN1SC=CC1(S)CC1=[PH]=C1C=S   activation energy 173 ± 4 kJ/mol, ΔE -40 ± 4 kJ/mol